[R]C(C)[NH3+] (loss of methane): computed barriers for 25 substituents R (gas phase, no zero-point energy; products in contact; closed-shell steps only; lowest routes found)

R = isopropenyl: C=C(C)C(C)[NH3+] → C.C=C(C)C=[NH2+]

R,barrier / eV,reaction energy / eV
cyanomethyl,3.58 ± 0.02,1.22 ± 0.02
vinyl,3.53 ± 0.02,0.52 ± 0.02
4-chlorophenyl,3.36 ± 0.03,0.42 ± 0.03
methoxy,3.22 ± 0.02,0.26 ± 0.02
phenoxy,3.50 ± 0.03,0.33 ± 0.03
2-furyl,3.36 ± 0.02,0.31 ± 0.02
propargyl,3.50 ± 0.02,1.07 ± 0.02
benzyl,3.44 ± 0.03,0.90 ± 0.03
trimethylsilyl,3.27 ± 0.02,0.67 ± 0.02
tert-butyl,3.31 ± 0.02,0.62 ± 0.02
ethynyl,3.48 ± 0.02,0.84 ± 0.02
isopropyl,3.32 ± 0.02,0.65 ± 0.02
cyano,3.56 ± 0.02,1.27 ± 0.02
ethyl,3.31 ± 0.02,0.76 ± 0.02
H,4.45 ± 0.09,1.12 ± 0.01
4-methylphenyl,3.32 ± 0.03,0.36 ± 0.03
4-(trifluoromethyl)phenyl,3.37 ± 0.04,0.53 ± 0.04
4-aminophenyl,3.32 ± 0.03,0.07 ± 0.03
4-pyridyl,3.41 ± 0.03,0.61 ± 0.03
4-fluorophenyl,3.37 ± 0.03,0.41 ± 0.03
methoxymethyl,3.54 ± 0.02,1.21 ± 0.02
4-cyanophenyl,3.37 ± 0.03,0.54 ± 0.03
isopropenyl,3.34 ± 0.02,0.66 ± 0.02
methyl,3.33 ± 0.01,0.77 ± 0.01
dimethylamino,3.10 ± 0.02,-0.47 ± 0.02